Calculated reaction energies (gas phase, no zero-point energy; reactants and products apart; closed-shell steps only; machine-learned potential)

Reactant: C=C(F)CCF.Cl[C@]12CN[C@H]1O2
Product: C[C@](F)(CCF)N1C[C@]2(Cl)O[C@H]12
Reaction energy: -23.2 ± 0.8 kcal/mol

Reactant: C=C(F)CCF.Cl[C@]12CN[C@H]1O2
Product: C[C@@](F)(CCF)N1C[C@]2(Cl)O[C@H]12
Reaction energy: -22.1 ± 0.8 kcal/mol

Reactant: C=C(F)CCF.Cl[C@]12CN[C@H]1O2
Product: FCC[C@H](F)CN1C[C@]2(Cl)O[C@H]12
Reaction energy: -17.9 ± 0.8 kcal/mol

Reactant: C=C(F)CCF.Cl[C@]12CN[C@H]1O2
Product: FCC[C-](F)C[NH+]1CC2(Cl)OC12
Reaction energy: 51.6 ± 0.8 kcal/mol

Reactant: CC1(O)SCCOC1=O
Product: CC(=O)C(=O)OCCS
Reaction energy: 3.7 ± 0.6 kcal/mol

Reactant: CC1(O)SCCOC1=O
Product: C=CSC(C)(O)C(=O)O
Reaction energy: 4.1 ± 0.6 kcal/mol

Reactant: CC1(O)SCCOC1=O
Product: C/C(O)=C(\O)OCC=S
Reaction energy: 40.3 ± 0.7 kcal/mol

Reactant: CC1(O)SCCOC1=O
Product: C=C1SCCOC1=O.O
Reaction energy: 13.6 ± 0.6 kcal/mol

Reactant: C=NCSCF.ClCC1=NOC1
Product: FCS/C=N\CC1(CCl)CON1
Reaction energy: -21.3 ± 0.8 kcal/mol

Reactant: C=NCSCF.ClCC1=NOC1
Product: FCSCNCN1OC=C1CCl
Reaction energy: -9.5 ± 0.8 kcal/mol

Reactant: C=NCSCF.ClCC1=NOC1
Product: FCS/C=N\CN1OCC1CCl
Reaction energy: -16.7 ± 0.8 kcal/mol

Reactant: C=N/N=C1\SCNC1=O
Product: C=N/N=C1\SCN=C1O
Reaction energy: 4.8 ± 0.6 kcal/mol

Reactant: O=NC1(N=O)CN1CS
Product: O=NC1=NOCN1CS
Reaction energy: -36.2 ± 0.6 kcal/mol

Reactant: O=NC1(N=O)CN1CS
Product: O=N/C(C/N=C/S)=N/O
Reaction energy: -37.9 ± 0.6 kcal/mol

Reactant: CSCSC(C)C
Product: C=S.CSC(C)C
Reaction energy: 27.1 ± 0.5 kcal/mol

Reactant: CSCSC(C)C
Product: CC(C)[S+](C)C[S-]
Reaction energy: 34.7 ± 0.5 kcal/mol

Reactant: CSCSC(C)C
Product: CCC.CSC=S
Reaction energy: 13.7 ± 0.5 kcal/mol

Reactant: CSCSC(C)C
Product: CCSSC(C)C
Reaction energy: -8.5 ± 0.5 kcal/mol

Reactant: CSCSC(C)C
Product: CCCSCSC
Reaction energy: 1.4 ± 0.5 kcal/mol

Reactant: N=C(C=S)[C@H]1C[C@H]1Br
Product: NC(=C=S)[C@H]1C[C@H]1Br
Reaction energy: 8.4 ± 0.6 kcal/mol

Reactant: N=C(C=S)[C@H]1C[C@H]1Br
Product: N/C(C=S)=C\C=C/Br
Reaction energy: -17.7 ± 0.6 kcal/mol

Reactant: N=C(C=S)[C@H]1C[C@H]1Br
Product: [NH-]/C(C=[SH+])=C1/CC1Br
Reaction energy: 58.5 ± 2.1 kcal/mol

Reactant: N=C(C=S)[C@H]1C[C@H]1Br
Product: Br.N=C(C=S)C1C=C1
Reaction energy: 41.9 ± 0.6 kcal/mol

Reactant: N=C(C=S)[C@H]1C[C@H]1Br
Product: N/C(C=S)=C1/CC1Br
Reaction energy: 5.2 ± 0.6 kcal/mol

Reactant: N=C(C=S)[C@H]1C[C@H]1Br
Product: BrC1CC1.N#CC=S
Reaction energy: 14.7 ± 0.6 kcal/mol

Reactant: N#CO/N=C\C(O)=C=O
Product: N#COc1oncc1O
Reaction energy: -17.9 ± 0.6 kcal/mol